Computed reactions, easiest found (gas phase, no zero-point energy; reactants and products apart; closed-shell steps only)

Reactant: CP(C)C.O/C=C\CO
Product: CP(C)C/C=C\CO.O
Barrier: 85.2 ± 0.7 kcal/mol
Reaction energy: -4.6 ± 0.6 kcal/mol

Reactant: CP(C)C.O/C=C\CO
Product: CP(C)CC(O)CCO
Barrier: 87.0 ± 0.6 kcal/mol
Reaction energy: -19.8 ± 0.6 kcal/mol

* * *

Reactant: CP(C)C.CS(=O)(=O)/C=C/O
Product: CP(C)CC(O)C=S(C)(=O)O
Barrier: 66.3 ± 0.8 kcal/mol
Reaction energy: 20.9 ± 0.8 kcal/mol

Reactant: CP(C)C.CS(=O)(=O)/C=C/O
Product: CP(C)CC(O)CS(C)(=O)=O
Barrier: 81.9 ± 0.8 kcal/mol
Reaction energy: -23.5 ± 0.8 kcal/mol

* * *

Reactant: CC(=O)/C=C/O.CP(C)C
Product: C/C(O)=C/C(O)CP(C)C
Barrier: 48.5 ± 0.7 kcal/mol
Reaction energy: -11.0 ± 0.7 kcal/mol

Reactant: CC(=O)/C=C/O.CP(C)C
Product: CC(=O)[C@@H]([C@@H](C)O)P(C)C
Barrier: 74.6 ± 2.2 kcal/mol
Reaction energy: -19.6 ± 0.7 kcal/mol

* * *

Reactant: CP(C)C.O=[N+]([O-])/C=C/O
Product: CP1(C)(C)ON(/C=C/O)O1
Barrier: 21.4 ± 0.7 kcal/mol
Reaction energy: -13.9 ± 0.7 kcal/mol

Reactant: CP(C)C.O=[N+]([O-])/C=C/O
Product: CP(C)(C)=O.O=N/C=C/O
Barrier: 35.2 ± 2.2 kcal/mol
Reaction energy: -46.3 ± 0.7 kcal/mol

Reactant: CP(C)C.O=[N+]([O-])/C=C/O
Product: CP(C)CC(O)/C=[N+](/[O-])O
Barrier: 46.5 ± 0.7 kcal/mol
Reaction energy: -8.1 ± 0.7 kcal/mol

Reactant: CP(C)C.O=[N+]([O-])/C=C/O
Product: CP(C)CC(O)C[N+](=O)[O-]
Barrier: 81.1 ± 0.7 kcal/mol
Reaction energy: -23.3 ± 0.7 kcal/mol